Computed reactant, transition state and product (gas phase, no zero-point energy; machine-learned potential, ±0.03 eV)

CCCC(CN)C(=O)Cl → CCCC1CNC1=O.Cl (loss of hydrogen chloride)

Reactant (Å):
C 0.7 1.7 2.2
C 0.6 0.8 0.9
C -0.6 -0.1 0.9
C -0.9 -0.8 -0.5
C 0.2 -1.6 -1.0
N 1.2 -0.7 -1.8
C -1.5 0.1 -1.5
O -1.6 1.3 -1.4
Cl -2.1 -0.7 -3.0
H 1.6 2.3 2.2
H 0.7 1.0 3.0
H -0.2 2.3 2.2
H 1.5 0.2 0.8
H 0.6 1.5 0.0
H -1.5 0.6 1.1
H -0.6 -0.8 1.6
H -1.7 -1.5 -0.3
H 0.7 -2.1 -0.2
H -0.1 -2.3 -1.7
H 1.7 -1.3 -2.4
H 1.8 -0.2 -1.2

Transition state (Å), 1.04 eV above it:
C 0.5 1.4 2.5
C 0.5 0.8 1.1
C -0.7 -0.1 0.9
C -0.8 -0.7 -0.5
C 0.4 -1.5 -1.0
N 0.7 -0.5 -2.0
C -0.6 0.2 -1.6
O -0.8 1.4 -1.9
Cl -1.6 -1.3 -3.3
H 1.3 2.0 2.7
H 0.5 0.6 3.3
H -0.4 2.0 2.7
H 1.4 0.2 1.0
H 0.5 1.6 0.4
H -1.6 0.5 1.0
H -0.8 -0.9 1.6
H -1.7 -1.3 -0.6
H 1.2 -1.6 -0.2
H 0.2 -2.5 -1.4
H 0.6 -0.9 -3.0
H 1.6 0.0 -1.9

Product (Å), at 0.27 eV:
C 0.5 1.3 2.8
C 0.5 0.8 1.3
C -0.7 0.0 1.0
C -0.8 -0.5 -0.4
C 0.4 -1.3 -1.0
N 0.5 -0.4 -2.1
C -0.4 0.5 -1.5
O -0.7 1.6 -1.8
Cl -0.9 -2.3 -4.2
H 1.4 1.9 3.0
H 0.4 0.5 3.5
H -0.4 1.9 3.0
H 1.4 0.2 1.2
H 0.6 1.7 0.7
H -1.6 0.7 1.1
H -0.8 -0.8 1.7
H -1.7 -1.0 -0.6
H 1.3 -1.3 -0.3
H 0.2 -2.3 -1.3
H -0.4 -1.4 -3.5
H 1.4 -0.1 -2.6

Bond lengths, start to saddle to product (Å; atoms in order): N6–H20 1.01, 1.03, 1.98; C7–Cl9 1.80, 2.49, 3.95; N6–C7 2.77, 1.62, 1.40; Cl9–H20 3.84, 2.19, 1.29